Computed reactions, easiest found (electronic energies, gas phase; ±0.8 kcal/mol)

# C#CCN1C(=O)CC(=O)NC1=O

| product | barrier (kcal/mol) | reaction energy (kcal/mol) |
|---|---|---|
| C#CCN1C(=O)CC(=O)N=C1O | 48.6 | 19.0 |